Calculated reactions, lowest barriers found (gas phase, no zero-point energy; reactants and products apart; closed-shell steps only; ±0.7 kcal/mol)

reaction, reaction energy, barrier (kcal/mol)
CC1=C(C)CC(C(=O)P)=C1>>CC1=CC(C(=O)P)=CC1C,+4.1,31.1
CC1=C(C)CC(C(=O)P)=C1>>CC1=C(C)CC(C(O)=P)=C1,+4.8,45.0
CC1=C(C)CC(C(=O)P)=C1>>CC1=C(C)CC2(C1)PC2=O,+17.2,55.8
CC1=C(C)CC(C(=O)P)=C1>>C=C1CC(C(=O)P)C=C1C,+5.5,77.8
C=N/C(=N\C)OC(O)=S>>C=NC(=O)NC.O=C=S,-32.7,2.1
C=N/C(=N\C)OC(O)=S>>CN=C=NCSC(=O)O,-13.7,21.9
C=N/C(=N\C)OC(O)=S>>C=NC(=O)N(C)C(O)=S,-16.6,26.5
C=N/C(=N\C)OC(O)=S>>C=N/C(=N\C)OC(=O)S,-3.1,32.5
NCC[C@H]1C[C@H](CS)C1=O>>NCCCCC1CSC1=O,-14.5,64.7
NCC[C@H]1C[C@H](CS)C1=O>>NC/C=C/CC(C=O)CS,+4.8,71.2
NCC[C@H]1C[C@H](CS)C1=O>>C[C@H](CCN)C(=O)[C@H]1CS1,-4.2,77.6
NCC[C@H]1C[C@H](CS)C1=O>>O=C1NCCCCC1CS,-32.1,81.5
NCC[C@H]1C[C@H](CS)C1=O>>C=S.NCCC1CCC1=O,+27.5,83.7
NCC[C@H]1C[C@H](CS)C1=O>>C=N.C[C@H]1C[C@H](CS)C1=O,+22.2,106.9
C=NC1(C)[BH2-][NH2+]1.NC(Cl)C(=O)O>>CC1(NCO/C(O)=C(\N)Cl)[BH2-][NH2+]1,+8.7,31.2